Calculated reaction path (electronic energies, gas phase; from a machine-learned potential, ±0.4 kcal/mol)

B/C(CC)=N/O → CCC1=[N+](O)[BH2-]1 (ring closure (ring of 3))

Start (Å)
B 0.503 1.213 1.423
C 0.791 0.345 0.179
C -0.205 -0.497 -0.584
C -1.621 -0.460 -0.027
N 2.046 0.412 -0.168
O 2.428 -0.314 -1.263
H -0.590 1.291 1.883
H 1.407 1.805 1.909
H -0.227 -0.165 -1.629
H 0.144 -1.536 -0.597
H -2.026 0.549 -0.051
H -1.646 -0.803 1.006
H -2.274 -1.103 -0.615
H 1.661 -0.786 -1.619

Saddle point (Å), 11.2 kcal/mol above the start
B 1.004 0.767 1.591
C 0.534 0.178 0.195
C -0.486 -0.486 -0.660
C -1.889 0.041 -0.389
N 1.795 0.220 0.128
O 2.619 -0.422 -0.792
H 1.031 0.027 2.527
H 1.149 1.938 1.732
H -0.222 -0.348 -1.712
H -0.445 -1.561 -0.462
H -1.939 1.113 -0.570
H -2.166 -0.137 0.649
H -2.619 -0.449 -1.029
H 2.026 -0.929 -1.364

Product (Å), 10.7 kcal/mol from the start
B 1.073 0.565 1.677
C 0.467 -0.150 0.354
C -0.560 -0.699 -0.564
C -1.829 0.149 -0.529
N 1.683 0.145 0.235
O 2.579 0.068 -0.824
H 1.425 -0.111 2.593
H 0.861 1.731 1.825
H -0.173 -0.764 -1.587
H -0.785 -1.717 -0.243
H -1.617 1.174 -0.827
H -2.241 0.170 0.478
H -2.579 -0.259 -1.203
H 2.086 -0.353 -1.541

Bond lengths, start to saddle to product (Å; atoms in order): B1–N5 2.36, 1.75, 1.62